Calculated reactions, lowest barriers found (gas phase, electronic energies; relative to separate molecules; products apart, ions in contact; closed-shell steps only)

product, barrier, reaction energy (kcal/mol)

C1=COCSN=1.CC(CF)OP
C1=COC[S+]=N1.CC(CF)O[PH-]	9 ± 1	-18 ± 2  (hydrogen transfer between molecules)

* * *

FC1=N[C@]23C[C@]12[C@H](Br)N3
C=C1C(F)=N[C]NC1Br	22 ± 1	-34 ± 1
N=C1C/C(=C/Br)C(F)=N1	25 ± 1	-78 ± 1
[NH-]/C(F)=C1\CC#[N+]C1Br	67 ± 1	-10 ± 2

* * *

C=CC(=O)N=C.CNSCS
C=C/C(O)=N/CSCSNC	11 ± 1	-18 ± 1  (addition)
C=CC(O)(N=C)N(C)SCS	33 ± 1	-2 ± 1  (addition)
C=C/C(O)=N/CC(S)SNC	42 ± 1	-19 ± 1  (addition)
C=NC(=O)CCN(C)SCS	69 ± 1	-20 ± 1  (addition)

* * *

FCC1=CCOCC1
C=CC(CF)CC=O	73 ± 1	+3 ± 1
C=C1C=COCC1.F	74 ± 1	+4 ± 1  (loss of hydrogen fluoride)
C=C/C(=C\CO)CF	74 ± 1	+13 ± 1
CC/C(=C\C=O)CF	93 ± 2	-1 ± 1